Easiest reactions found, calculated (gas phase, no zero-point energy; reactants and products apart; closed-shell steps only; from a machine-learned potential)

Reactions of CCCCN(C)CN
1. C=NC.CCCCN; barrier 92.8 ± 0.6 kcal/mol, reaction energy 17.4 ± 0.6 kcal/mol
2. C=C.CCN(C)CN; barrier 94.5 ± 2.1 kcal/mol, reaction energy 25.5 ± 0.6 kcal/mol  (loss of ethylene)


Reactions of CN(CC1CC1)C(=O)C[SiH3]
1. CN(CC1CC1)/C(O)=C/[SiH3]; barrier 56.1 ± 0.7 kcal/mol, reaction energy 19.1 ± 0.7 kcal/mol  ([1,3] hydrogen shift)
2. C=CCCN(C)C(=O)C[SiH3]; barrier 70.1 ± 2.1 kcal/mol, reaction energy -5.8 ± 0.7 kcal/mol
3. C/N=C(/O)C[SiH3].C=C1CC1; barrier 72.8 ± 0.7 kcal/mol, reaction energy 42.2 ± 0.7 kcal/mol
4. CC/C=C/N(C)C(=O)C[SiH3]; barrier 80.3 ± 0.7 kcal/mol, reaction energy -9.8 ± 0.7 kcal/mol


Reactions of COCN1C(=N)CCOC1C
1. C=COCC/C(N)=N/COC; barrier 61.6 ± 0.8 kcal/mol, reaction energy 13.8 ± 0.8 kcal/mol
2. C=O.CC1OCCC(=N)N1C; barrier 73.5 ± 0.8 kcal/mol, reaction energy 12.2 ± 0.8 kcal/mol  (loss of formaldehyde)
3. COCNC(C)OCCC#N; barrier 73.7 ± 0.8 kcal/mol, reaction energy 8.0 ± 0.8 kcal/mol
4. C=CC(=N)N(COC)C(C)O; barrier 73.9 ± 0.8 kcal/mol, reaction energy 9.4 ± 0.8 kcal/mol
5. C=COCCC(=N)NCOC; barrier 79.8 ± 0.8 kcal/mol, reaction energy 15.2 ± 0.8 kcal/mol
6. CCOCCC(=N)/N=C/OC; barrier 87.3 ± 2.1 kcal/mol, reaction energy 7.3 ± 0.8 kcal/mol
7. C.CC1OCCC(=N)N1C=O; barrier 92.2 ± 2.2 kcal/mol, reaction energy -11.0 ± 0.8 kcal/mol  (loss of methane)
8. C=COC(C)N(C=N)COC; barrier 97.8 ± 2.1 kcal/mol, reaction energy 20.6 ± 0.8 kcal/mol
9. CCOC(C)N(C#N)COC; barrier 107.7 ± 0.8 kcal/mol, reaction energy 12.3 ± 0.8 kcal/mol


Reactions of COCCN(C)C(=O)CS(C)(=O)=O
1. COCCN(C)/C(O)=C/S(C)(=O)=O; barrier 55.1 ± 0.9 kcal/mol, reaction energy 15.0 ± 0.9 kcal/mol  ([1,3] hydrogen shift)
2. C=S(=O)(O)CC(=O)N(C)CCOC; barrier 68.2 ± 0.9 kcal/mol, reaction energy 44.9 ± 0.9 kcal/mol  ([1,3] hydrogen shift)
3. C=COC.CNC(=O)CS(C)(=O)=O; barrier 97.0 ± 0.9 kcal/mol, reaction energy 14.0 ± 0.9 kcal/mol


Reactions of O=S(=O)(Cl)CO.c1c[nH]cn1
1. Cl.O=S(=O)(CO)n1ccnc1; barrier 49.4 ± 0.8 kcal/mol, reaction energy 0.4 ± 0.8 kcal/mol
2. O=S(O)(Cl)(CO)n1ccnc1; barrier 60.2 ± 0.8 kcal/mol, reaction energy 47.2 ± 0.8 kcal/mol  (addition)


Reactions of C=[O+][O-].CC(=O)NCS(=O)(=O)Cl
1. CC1(NCS(=O)(=O)Cl)OCOO1; barrier -2.5 ± 0.8 kcal/mol, reaction energy -39.0 ± 0.9 kcal/mol  ([3+2] cycloaddition)
2. CC(=O)NCS1(=O)(Cl)OCOO1; barrier 4.3 ± 0.9 kcal/mol, reaction energy -13.1 ± 0.8 kcal/mol  ([3+2] cycloaddition)
3. C=O.CC(=O)NCS(=O)(=O)[Cl+][O-]; barrier 21.0 ± 0.8 kcal/mol, reaction energy -6.8 ± 0.8 kcal/mol  (substitution at oxygen)
4. C=O.CC(=O)NCS(=O)(=O)OCl; barrier 22.9 ± 0.8 kcal/mol, reaction energy -49.7 ± 0.9 kcal/mol


Reactions of Br.CS(=O)(=O)CS(=O)(=O)Cl
1. CS(=O)(=O)CS(=O)(O)(Cl)Br; barrier 33.9 ± 0.7 kcal/mol, reaction energy 33.3 ± 0.7 kcal/mol  (addition)
2. CS(=O)(=O)CBr.O=S(O)Cl; barrier 62.8 ± 0.7 kcal/mol, reaction energy -2.1 ± 0.7 kcal/mol


Reactions of Cc1ccc(CC(=O)N(C)CF)cc1
1. CN(CF)C(=O)CC1=C[C@H]2C[C@H]2C=C1; barrier 87.7 ± 2.3 kcal/mol, reaction energy 36.9 ± 1.0 kcal/mol